[R]C(C=C)OC#N: calculated barriers against R (gas phase, no zero-point energy; closed-shell steps only; lowest routes found; ±3 kJ/mol)

R = chloromethyl: C=CC(CCl)OC#N → N=C1C=CC(CCl)O1

| R | barrier (kJ/mol) | reaction energy (kJ/mol) |
|---|---|---|
| cyclopropyl | 357 | -104 |
| trifluoromethoxy | 345 | -113 |
| chloromethyl | 350 | -112 |
| cyano | 348 | -116 |
| H | 352 | -105 |
| carboxy | 346 | -115 |
| fluoromethyl | 347 | -112 |
| trimethylsilyl | 348 | -109 |
| formyl | 342 | -108 |
| tert-butyl | 350 | -107 |